Easiest computed reactions found for CP(C)C1C=CCC1, by partner (gas phase, electronic energies; relative to separate molecules; machine-learned potential, ±0.6 kcal/mol)

barrier and reaction energy in kcal/mol
furan → CP(C)C1=C[C@H]([C@H]2C=COC2)CC1   44   -8
hydrogen fluoride → CP(C)[C@H]1CCC[C@@H]1F   44   -13
hydrogen sulfide → CP(C)[C@H]1CC[C@H](S)C1   46   -19
silane → CP(C)[C@H]1CC[C@H]([SiH3])C1   52   -25